Computed reactions and barriers (electronic energies, gas phase; products apart; ±0.8 kcal/mol)

reactant: C[C@@]1(O)C[C@@H:1]([NH2:2])[O:3]C(=O)[C@H]1F
product: C[C@@](O)(C[CH:1]=[NH:2])[C@H](F)C(=O)[OH:3]
bonds: broken C1–O3, N2–H4; formed O3–H4
barrier: 34.5 kcal/mol
reaction energy: 3.5 kcal/mol

reactant: N[C@@H]1C[C@@:2]([CH3:1])([OH:3])[C@H](F)C(=O)O1
product: N[C@@H]1C[C:2](=[O:3])[C@H](F)C(=O)O1.[CH4:1]
bonds: broken C1–C2, O3–H4; formed C1–H4
barrier: 95.4 kcal/mol
reaction energy: 14.7 kcal/mol